Computed reactions and their energies (gas phase, no zero-point energy; products apart; ±2 kJ/mol)

FC1(C2CC2)CN1

| product | reaction energy (kJ/mol) |
|---|---|
| C1N=C1C1CC1.F | 80 |
| C/N=C(\F)C1CC1 | -76 |
| N=C(CF)C1CC1 | -64 |
| C1CC1=C1CN1.F | 159 |
| C1=C(C2CC2)N1.F | 220 |
| NCC(F)=C1CC1 | 12 |

---

ONC[C@]12C=CN[C@H]1O2

| product | reaction energy (kJ/mol) |
|---|---|
| N=C/C=C(\C=O)CNO | -32 |
| ONCC1=CC=NCO1 | -50 |
| ONCC1=CCN=CO1 | -58 |

---

CCC(=C=O)C#CC(O)O

| product | reaction energy (kJ/mol) |
|---|---|
| CCC(=C=O)C#CC=O.O | 28 |
| C=C.O=C=C=C=CC(O)O | 128 |
| CCC(=C=C=C(O)O)C=O | -11 |
| CCC#CC=C(O)O.[C-]#[O+] | -51 |
| C=C.OC#CC#CC(O)O | 231 |
| CCC(=C=O)/C=C1/OC1O | 24 |